Calculated reactions, lowest barriers found (gas phase, electronic energies; reactants and products apart; machine-learned potential, ±0.6 kcal/mol)

Reactions of C=CCC=C.CP1CC1(O)Cl

| product | reaction energy (kcal/mol) | barrier (kcal/mol) | kind |
|---|---|---|---|
| C=CCCCOC1(Cl)CP1C | -18 | 50 | addition |
| C=CC[C@@H](C)O[C@]1(Cl)CP1C | -19 | 50 | addition |

* * *

Reactions of N.[SiH3]CS

| product | reaction energy (kcal/mol) | barrier (kcal/mol) | kind |
|---|---|---|---|
| N[SiH2]CS.[H][H] | -8 | 43 |  |
| CS.N[SiH3] | -11 | 46 |  |

* * *

Reactions of Br.C[Si](C)(C)CS

| product | reaction energy (kcal/mol) | barrier (kcal/mol) | kind |
|---|---|---|---|
| C.C[Si](C)(Br)CS | -29 | 34 |  |
| C[Si](C)(C)CBr.S | 0 | 59 |  |

* * *

Reactions of BO.[N-]=[N+]=NCc1ccco1

| product | reaction energy (kcal/mol) | barrier (kcal/mol) | kind |
|---|---|---|---|
| [N-]=[N+]=NC[C@@H]1C=C[C@@H](BO)O1 | -13 | 34 | addition |
| O=C/C=C\C1=[N+]([BH2-]O)N=NC1 | -1 | 40 |  |